Computed reactant, transition state and product (gas phase, electronic energies; ±2 kJ/mol)

CB1CCOC1(N)O → CB(CCO)C(N)=O

18
reactant, positions in Å
C 0.8 -1.9 -0.8
B 0.0 -0.7 -0.2
C -1.5 -0.6 0.0
C -1.6 0.8 0.7
O -0.5 1.6 0.3
C 0.6 0.7 0.1
N 1.6 1.3 -0.7
O 1.1 0.4 1.4
H 1.2 -1.7 -1.8
H 1.7 -2.0 -0.2
H 0.3 -2.9 -0.8
H -2.0 -0.5 -1.0
H -2.0 -1.4 0.6
H -2.5 1.3 0.5
H -1.6 0.6 1.8
H 1.2 1.5 -1.6
H 1.9 2.2 -0.3
H 0.9 1.2 2.0

18
transition state, 131 kJ/mol above the reactant
C 1.2 0.1 1.9
B 0.5 0.0 0.4
C 1.2 0.2 -0.9
C 0.3 -0.3 -2.1
O -1.1 -0.2 -1.6
C -1.1 -0.2 0.3
N -2.0 0.5 0.9
O -1.4 -1.5 0.1
H 0.9 -0.8 2.4
H 2.3 0.2 1.8
H 0.8 0.9 2.4
H 2.2 -0.1 -1.0
H 1.2 1.3 -1.0
H 0.4 0.3 -3.0
H 0.5 -1.3 -2.3
H -1.8 1.5 1.1
H -2.9 0.2 0.8
H -1.4 -1.3 -0.9

18
product, -46 kJ/mol relative to the reactant
C 1.3 0.2 1.7
B 0.4 0.1 0.5
C 1.0 0.2 -1.0
C 0.4 -0.5 -2.2
O -1.0 -0.2 -2.4
C -1.2 -0.3 0.7
N -2.0 0.6 1.4
O -1.6 -1.3 0.2
H 1.4 -0.9 2.0
H 2.2 0.6 1.6
H 0.8 0.6 2.6
H 2.1 0.0 -1.0
H 0.9 1.3 -1.2
H 0.9 -0.3 -3.1
H 0.5 -1.6 -2.0
H -1.6 1.4 1.8
H -2.9 0.3 1.5
H -1.5 -0.7 -1.7

Changing bonds at start, saddle and product (Å; atoms numbered as listed): O5–C6 1.43, 1.99, 3.03; O8–H18 0.96, 1.11, 2.00; O5–H18 2.24, 1.36, 0.96


CC[C@@]1(CBr)O[C@H]1C → C/C=C(\CBr)C(C)O

19
reactant, positions in Å
C 2.2 -0.8 -0.2
C 0.6 -0.9 -0.3
C -0.0 0.3 0.3
C 0.3 0.7 1.7
Br -0.4 -0.7 2.9
O 0.0 1.5 -0.6
C -1.3 0.9 -0.3
C -2.0 0.3 -1.4
H 2.5 -0.9 0.9
H 2.5 0.1 -0.6
H 2.6 -1.7 -0.7
H 0.3 -1.0 -1.3
H 0.3 -1.8 0.3
H 1.3 0.8 1.9
H -0.2 1.6 2.0
H -1.9 1.5 0.4
H -2.5 1.1 -2.0
H -1.4 -0.3 -2.1
H -2.8 -0.4 -1.1

19
transition state, 257 kJ/mol above the reactant
C 2.1 -1.2 -0.0
C 0.7 -0.7 -0.4
C -0.0 0.2 0.4
C 0.5 0.9 1.5
Br -0.1 -0.2 3.1
O -0.2 1.5 -1.1
C -1.2 0.8 -0.3
C -2.1 -0.0 -1.2
H 2.1 -1.8 0.9
H 2.7 -0.3 0.2
H 2.5 -1.7 -0.8
H 0.5 0.3 -1.2
H 0.1 -1.5 -0.9
H 1.6 0.9 1.6
H 0.1 1.9 1.7
H -1.8 1.5 0.3
H -2.8 0.6 -1.7
H -1.6 -0.7 -1.9
H -2.8 -0.6 -0.5

19
product, -33 kJ/mol relative to the reactant
C 1.8 -1.7 0.4
C 0.6 -1.0 -0.1
C 0.2 0.2 0.2
C 0.8 1.1 1.2
Br 0.0 0.8 3.0
O -0.8 2.1 -1.0
C -1.1 0.8 -0.3
C -1.9 -0.1 -1.2
H 1.5 -2.7 0.9
H 2.3 -1.2 1.2
H 2.5 -1.9 -0.4
H -0.2 1.8 -1.8
H 0.0 -1.5 -0.9
H 1.9 0.8 1.4
H 0.7 2.1 1.0
H -1.7 1.2 0.5
H -2.8 0.5 -1.6
H -1.4 -0.4 -2.1
H -2.2 -0.9 -0.7

Bond lengths, start to saddle to product (Å; atoms in order): C2–H12 1.09, 1.35, 3.37; C3–O6 1.44, 1.98, 2.41; O6–H12 2.64, 1.44, 0.96